Calculated reactions (gas phase, electronic energies; products apart; closed-shell steps only; machine-learned potential)

reactant: CCCCO[CH2:1][CH2:2][Br:3]
product: CCCCO[CH:1]=[CH2:2].[BrH:3]
bonds: broken C1–H4, C2–Br3; formed Br3–H4
barrier: 2.59 ± 0.03 eV
reaction energy: +0.71 ± 0.03 eV

reactant: CCCC[O:1][CH2:2][CH2:3]Br
product: Br[CH:3]=[CH2:2].CCCC[OH:1]
bonds: broken O1–C2, C3–H4; formed O1–H4
barrier: 3.10 ± 0.02 eV
reaction energy: +0.83 ± 0.02 eV

reactant: CC[CH2:1][CH2:2][O:3]CCBr
product: BrCC[OH:3].CC[CH:1]=[CH2:2]
bonds: broken C1–H4, C2–O3; formed O3–H4
barrier: 3.16 ± 0.03 eV
reaction energy: +0.66 ± 0.02 eV

reactant: BrCCOC[CH2:3][CH2:2][CH3:1]
product: BrCCOC[CH3:3].[CH2:1]=[CH2:2]
bonds: broken C1–H4, C2–C3; formed C3–H4
barrier: 4.25 ± 0.09 eV
reaction energy: +1.10 ± 0.02 eV

reactant: O=P(O)([O:1]CCCCBr)[OH:2]
product: O=P(O)([OH+:1]CCCCBr)[O-:2]
bonds: broken O2–H3; formed O1–H3
barrier: 1.89 ± 0.03 eV
reaction energy: +1.23 ± 0.03 eV

reactant: OP(O)([O:3][CH2:1][CH2:2]CCBr)=[O:4]
product: BrCC[CH:2]=[CH2:1].OP(O)(=[O:3])[OH:4]
bonds: broken C1–O3, C2–H5; formed O4–H5
barrier: 2.02 ± 0.03 eV
reaction energy: +0.68 ± 0.03 eV

reactant: O=P(O)(O)OCC[CH2:1][CH2:2][Br:3]
product: O=P(O)(O)OCC[CH:1]=[CH2:2].[BrH:3]
bonds: broken C1–H4, C2–Br3; formed Br3–H4
barrier: 2.38 ± 0.03 eV
reaction energy: +0.94 ± 0.03 eV

reactant: CC(Cl)=C([NH2:1])[NH2:2]
product: C/C(Cl)=C(/[NH3+:1])[NH-:2]
bonds: broken N2–H3; formed N1–H3
barrier: 2.32 ± 0.02 eV
reaction energy: +1.82 ± 0.02 eV

reactant: C[C:1](Cl)=C(N)[NH2:2]
product: C[CH:1](Cl)C(N)=[NH:2]
bonds: broken N2–H3; formed C1–H3
barrier: 2.33 ± 0.02 eV
reaction energy: -0.34 ± 0.02 eV

reactant: NC(=C(Cl)[CH3:1])[NH2:2]
product: NC(C(Cl)=[CH2:1])=[NH:2].[H:3][H:4]
bonds: broken C1–H3, N2–H4; formed H3–H4
barrier: 2.82 ± 0.02 eV
reaction energy: +1.31 ± 0.02 eV

reactant: NC(N)=[C:2]([CH3:1])[Cl:3]
product: NC(N)=[C:2]=[CH2:1].[ClH:3]
bonds: broken C1–H4, C2–Cl3; formed Cl3–H4
barrier: 2.97 ± 0.02 eV
reaction energy: +1.58 ± 0.02 eV

reactant: C[C@@H]1[C@@H](C)C[C@:1](C)([OH:2])[O:3]1
product: C[C@H]([C@@H](C)C[C:1](C)=[O:2])[OH:3]
bonds: broken C1–O3, O2–H4; formed O3–H4
barrier: 1.79 ± 0.02 eV
reaction energy: +0.24 ± 0.02 eV

reactant: C[C@H]1C[C@:1]([CH3:2])([OH:3])O[C@@H]1C
product: C[C@H]1C[C:1](=[CH2:2])O[C@@H]1C.[OH2:3]
bonds: broken C1–O3, C2–H4; formed O3–H4
barrier: 2.71 ± 0.02 eV
reaction energy: +0.84 ± 0.02 eV

reactant: C[C@@H]1[C@@H](C)C[C@@:1](O)([CH3:2])[O:3]1
product: C[C@H]([C@@H](C)C[C:1](O)=[CH2:2])[OH:3]
bonds: broken C1–O3, C2–H4; formed O3–H4
barrier: 2.91 ± 0.02 eV
reaction energy: +0.80 ± 0.02 eV

reactant: C[C@@H]1[C@@H](C)O[C@@:2](C)([OH:3])[CH2:1]1
product: CC(O[C:2](C)=[O:3])C(C)[CH3:1]
bonds: broken C1–C2, O3–H4; formed C1–H4
barrier: 3.61 ± 0.02 eV
reaction energy: -0.26 ± 0.02 eV

reactant: C[C@@H]1[C@@H](C)[O:3][C@@:2](C)(O)[CH2:1]1
product: C[C@H]([C@@H](C)[OH:3])/[CH:1]=[C:2](/C)O
bonds: broken C1–H4, C2–O3; formed O3–H4
barrier: 3.64 ± 0.02 eV
reaction energy: +0.60 ± 0.02 eV

reactant: FC(F)/[CH:1]=N\[CH2:2][c:3]1ccc(Cl)c[cH:4]1
product: FC(F)[C@@H:1]1N=[CH:2][C@@H:3]2C=CC(Cl)=C[C@H:4]12
bonds: broken C2–H5; formed C1–C4, C3–H5
barrier: 3.48 ± 0.10 eV
reaction energy: +0.31 ± 0.04 eV

reactant: F[CH:1](F)/C=N\Cc1c[cH:3]c(Cl)c[cH:2]1
product: F[C:1]1(F)C=NCC2=C[CH:3]1C(Cl)=C[CH2:2]2
bonds: broken C1–H4; formed C1–C3, C2–H4
barrier: 4.16 ± 0.04 eV
reaction energy: +1.81 ± 0.04 eV

reactant: ClCCCC[C:1](O[OH:3])=[O:2]
product: ClCCCC[C:1]1([OH:2])O[O:3]1
bonds: broken O3–H4; formed C1–O3, O2–H4
barrier: 2.27 ± 0.03 eV
reaction energy: +0.70 ± 0.03 eV

reactant: O=C(CC[CH2:1]CCl)[O:2][OH:3]
product: O=C(CC[CH:1](CCl)[OH:3])[OH:2]
bonds: broken C1–H4, O2–O3; formed C1–O3, O2–H4
barrier: 2.58 ± 0.09 eV
reaction energy: -2.64 ± 0.03 eV

reactant: O=C(CC[CH2:1][CH2:2][Cl:3])OO
product: O=C(CC[CH:1]=[CH2:2])OO.[ClH:3]
bonds: broken C1–H4, C2–Cl3; formed Cl3–H4
barrier: 2.74 ± 0.03 eV
reaction energy: +0.84 ± 0.03 eV

reactant: OOC([CH2:1]CCCCl)=[O:2]
product: OO/C(=[CH:1]/CCCCl)[OH:2]
bonds: broken C1–H3; formed O2–H3
barrier: 3.51 ± 0.03 eV
reaction energy: +1.26 ± 0.03 eV

reactant: ClC/N=[CH:1]\[F:2]
product: ClC[N+]#[C-:1].[FH:2]
bonds: broken C1–F2, C1–H3; formed F2–H3
barrier: 2.41 ± 0.02 eV
reaction energy: +0.81 ± 0.02 eV

reactant: F/[CH:1]=[N:2]\[CH2:3]Cl
product: F[C:1](=[NH:2])[CH2:3]Cl
bonds: broken C1–H4, N2–C3; formed C1–C3, N2–H4
barrier: 3.87 ± 0.09 eV
reaction energy: -0.42 ± 0.02 eV

reactant: N#CCCCC[O:1][OH:2]
product: N#CCCCC[OH+:1][O-:2]
bonds: broken O2–H3; formed O1–H3
barrier: 2.30 ± 0.02 eV
reaction energy: +1.85 ± 0.02 eV